Calculated reactions, lowest barriers found (electronic energies, gas phase; reactants and products apart; closed-shell steps only; from a machine-learned potential)

Reactant: CC1=NN[C@@H]2C[Si@H]1OC[C@H]2O
Product: CC1=NNC2=CCO[SiH]1C2.O
Barrier: 73.6 ± 0.8 kcal/mol
Reaction energy: 21.6 ± 0.8 kcal/mol

Reactant: CC1=NN[C@@H]2C[Si@H]1OC[C@H]2O
Product: C=C1NN[C@@H]2C[Si@H]1OC[C@H]2O
Barrier: 73.8 ± 0.8 kcal/mol
Reaction energy: 15.2 ± 0.8 kcal/mol

Reactant: CC1=NN[C@@H]2C[Si@H]1OC[C@H]2O
Product: CO[Si@@H]1C[C@H](C=O)NN=C1C
Barrier: 91.0 ± 0.8 kcal/mol
Reaction energy: 8.7 ± 0.8 kcal/mol

Reactant: CC1=NN[C@@H]2C[Si@H]1OC[C@H]2O
Product: CC1=NN=CC[SiH]1OCCO
Barrier: 103.6 ± 0.8 kcal/mol
Reaction energy: 17.2 ± 0.8 kcal/mol

---

Reactant: CC[C@@](C)(Cl)[C@@](C)(N)F
Product: CCC(C)(Cl)C(C)=N.F
Barrier: 47.7 ± 0.6 kcal/mol
Reaction energy: 14.1 ± 0.6 kcal/mol

Reactant: CC[C@@](C)(Cl)[C@@](C)(N)F
Product: C.CCC(C)(Cl)C(=N)F
Barrier: 92.8 ± 2.1 kcal/mol
Reaction energy: 16.7 ± 0.6 kcal/mol

Reactant: CC[C@@](C)(Cl)[C@@](C)(N)F
Product: CC(=N)F.CCC(C)Cl
Barrier: 104.1 ± 0.6 kcal/mol
Reaction energy: 15.5 ± 0.6 kcal/mol

---

Reactant: CO[C@@]1(S)NCO[C@H]1F
Product: CO.FC1OCNC1=S
Barrier: 35.0 ± 0.6 kcal/mol
Reaction energy: 4.2 ± 0.6 kcal/mol

Reactant: CO[C@@]1(S)NCO[C@H]1F
Product: COC1=NCOC1F.S
Barrier: 36.0 ± 0.6 kcal/mol
Reaction energy: 3.8 ± 0.6 kcal/mol

Reactant: CO[C@@]1(S)NCO[C@H]1F
Product: CO[C@@]1([S-])[NH2+]CO[C@H]1F
Barrier: 48.3 ± 0.6 kcal/mol
Reaction energy: 19.4 ± 0.6 kcal/mol

Reactant: CO[C@@]1(S)NCO[C@H]1F
Product: COC(=S)C(F)OCN
Barrier: 49.7 ± 0.6 kcal/mol
Reaction energy: 1.8 ± 0.6 kcal/mol

Reactant: CO[C@@]1(S)NCO[C@H]1F
Product: C=N[C@](S)(OC)[C@@H](O)F
Barrier: 52.0 ± 0.7 kcal/mol
Reaction energy: 7.5 ± 0.7 kcal/mol

Reactant: CO[C@@]1(S)NCO[C@H]1F
Product: CO.FC1OCN=C1S
Barrier: 58.2 ± 0.6 kcal/mol
Reaction energy: 8.9 ± 0.7 kcal/mol

---

Reactant: O=C1N=C(O)CCN(S)O1
Product: O=C(O)/N=C(/O)CCN=S
Barrier: 33.4 ± 0.7 kcal/mol
Reaction energy: -19.0 ± 2.1 kcal/mol

Reactant: O=C1N=C(O)CCN(S)O1
Product: O=C1CCN(S)OC(=O)N1
Barrier: 33.7 ± 0.7 kcal/mol
Reaction energy: -12.3 ± 0.7 kcal/mol

Reactant: O=C1N=C(O)CCN(S)O1
Product: O=C(O)/N=C(/O)C/C=N/S
Barrier: 36.1 ± 0.7 kcal/mol
Reaction energy: -36.0 ± 0.7 kcal/mol

Reactant: O=C1N=C(O)CCN(S)O1
Product: CCN(S)OC(=O)N=C=O
Barrier: 86.2 ± 0.7 kcal/mol
Reaction energy: -1.9 ± 0.7 kcal/mol

---

Reactant: C=CB(N)CC.CC[C@@H]1S[C@@H]1S
Product: CCB(N)[C@@H](C)S[C@H]1S[C@H]1CC
Barrier: 40.9 ± 0.8 kcal/mol
Reaction energy: -25.5 ± 0.9 kcal/mol

---

Reactant: C=C=NC1(C)CNC(=C)OC1
Product: C=C1NC=C(C)CO1.CC#N
Barrier: 36.2 ± 0.8 kcal/mol
Reaction energy: -11.8 ± 0.8 kcal/mol

Reactant: C=C=NC1(C)CNC(=C)OC1
Product: C=C1CC2=NCC(C)(CO2)N1
Barrier: 43.0 ± 0.8 kcal/mol
Reaction energy: -1.6 ± 0.8 kcal/mol

Reactant: C=C=NC1(C)CNC(=C)OC1
Product: CC1=NC2(C)CN=C(C1)OC2
Barrier: 56.8 ± 0.8 kcal/mol
Reaction energy: -6.0 ± 0.8 kcal/mol

Reactant: C=C=NC1(C)CNC(=C)OC1
Product: C=C=NCC(C)(CO)N=C=C
Barrier: 74.0 ± 0.8 kcal/mol
Reaction energy: 15.3 ± 0.8 kcal/mol

---

Reactant: CCS/C(=C\F)CC
Product: C=C.CCC(=S)CF
Barrier: 50.7 ± 0.6 kcal/mol
Reaction energy: 23.2 ± 0.6 kcal/mol

---

Reactant: CC(=O)C1NC1=S
Product: C/C(O)=C/N=C=S
Barrier: 24.9 ± 0.5 kcal/mol
Reaction energy: -26.6 ± 0.5 kcal/mol

Reactant: CC(=O)C1NC1=S
Product: CC(=O)C1N=C1S
Barrier: 59.8 ± 0.5 kcal/mol
Reaction energy: 3.4 ± 0.5 kcal/mol

Reactant: CC(=O)C1NC1=S
Product: CC(=O)C(=S)C=N
Barrier: 60.1 ± 2.1 kcal/mol
Reaction energy: -12.2 ± 0.5 kcal/mol

Reactant: CC(=O)C1NC1=S
Product: C/C(O)=C1\NC1=S
Barrier: 69.8 ± 0.5 kcal/mol
Reaction energy: 21.0 ± 0.5 kcal/mol

Reactant: CC(=O)C1NC1=S
Product: C=C(O)C1NC1=S
Barrier: 70.9 ± 0.5 kcal/mol
Reaction energy: 12.4 ± 0.5 kcal/mol

---

Reactant: C=CC(C)(N=O)P(C)N(C)C
Product: C=C/C(C)=N/O.C=PN(C)C
Barrier: 26.8 ± 0.8 kcal/mol
Reaction energy: 6.0 ± 0.8 kcal/mol

Reactant: C=CC(C)(N=O)P(C)N(C)C
Product: C=C=C(C)P(C)N(C)C.N=O
Barrier: 59.9 ± 0.8 kcal/mol
Reaction energy: 37.7 ± 0.8 kcal/mol

Reactant: C=CC(C)(N=O)P(C)N(C)C
Product: C=CC(C)(N=O)P=C.CNC
Barrier: 64.2 ± 0.8 kcal/mol
Reaction energy: 38.5 ± 0.8 kcal/mol

Reactant: C=CC(C)(N=O)P(C)N(C)C
Product: C=CC(C)(C)P(N=O)N(C)C
Barrier: 75.2 ± 2.2 kcal/mol
Reaction energy: 0.9 ± 2.1 kcal/mol

---

Reactant: CC1=C(CO)N1.S=C1[BH2-][SH+]CC1
Product: CC[SH+][BH2-]C(=S)OCC1=C(C)N1
Barrier: 69.7 ± 0.9 kcal/mol
Reaction energy: -16.8 ± 0.8 kcal/mol

---

Reactant: C[C@@H]1CC[C@@H](N)N1N
Product: CC1=NC(N)CC1.N
Barrier: 71.4 ± 0.6 kcal/mol
Reaction energy: -16.9 ± 0.6 kcal/mol

Reactant: C[C@@H]1CC[C@@H](N)N1N
Product: CCC(C)N(N)C=N
Barrier: 91.6 ± 0.6 kcal/mol
Reaction energy: 3.8 ± 0.6 kcal/mol

---

Reactant: C1=[Si]=N1.C=C
Product: C1=[N+]=[Si-]CC1
Barrier: 2.1 ± 0.4 kcal/mol
Reaction energy: -42.0 ± 0.3 kcal/mol

Reactant: C1=[Si]=N1.C=C
Product: C#[N+][Si-]1CC1
Barrier: 2.4 ± 0.4 kcal/mol
Reaction energy: -10.3 ± 0.4 kcal/mol